Loss of hydrogen chloride, calculated reaction energy and barrier (gas phase, no zero-point energy; products apart; closed-shell steps only; ±0.6 kcal/mol)

(reaction energy, barrier; kcal/mol)
CN(C)C(S)(Cl)Br → CN(C)C(=S)Br.Cl: -4.2, 14.7
CSNC(Cl)C(C)C → CS/N=C/C(C)C.Cl: 14.1, 29.2
C[C@H](N)[C@H](N)[C@H](C)Cl → C=C[C@@H](N)[C@H](C)N.Cl: 22.2, 56.4
F[C@H](Cl)[C@@]1(Cl)CN1 → Cl.FC(Cl)C1=NC1: 26.2, 52.0
CCC(Cl)/C(C)=C/Cl → C/C=C/C(C)=C/Cl.Cl: 14.8, 50.7
C=CC/C(Cl)=C(\C)ON → C=CC=C=C(C)ON.Cl: 24.7, 70.8
C/C(Cl)=C1/CSCO1 → C=C=C1CSCO1.Cl: 36.1, 74.8
C[C@H]1CS[C@@]1(O)Cl → CC1CSC1=O.Cl: -4.2, 22.7
CCC(F)(Cl)C#CO → CCC(F)=C=C=O.Cl: -6.8, 37.6
C=COCC(=C)Cl → C=C=COC=C.Cl: 32.8, 77.5
N=C(Cl)/C=N\OCP → Cl.N#C/C=N\OCP: 2.3, 41.8
ClCC=C=C1N=CCS1 → C=C=C=C1N=CCS1.Cl: 21.6, 72.7
C[C@H](N)[C@H](N)[C@H](C)Cl → C[C@H](N)[C@H](C)C=N.Cl: 16.8, 54.0
C=C(Cl)CO/C=C/C(F)F → C#CCO/C=C/C(F)F.Cl: 32.6, 78.2
N#CCCS(=O)(=O)Cl → Cl.N#CCC=S(=O)=O: 37.4, 58.9